Calculated reactions, lowest barriers found (gas phase, electronic energies; reactants and products apart; closed-shell steps only)

From C=C(C)N(CC)C(C)=N
  CC#N.CCN=C(C)C   barrier 43 ± 1 kcal/mol; energy change 3 ± 1 kcal/mol
  CC/N=C(\C)CC(C)=N   barrier 55 ± 1 kcal/mol; energy change -2 ± 1 kcal/mol  ([1,3] shift of a group)
  C=C(C)NCC.CC#N   barrier 61 ± 1 kcal/mol; energy change 6 ± 1 kcal/mol
  C=C(C)N(CC)C(=C)N   barrier 63 ± 1 kcal/mol; energy change 9 ± 1 kcal/mol  ([1,3] hydrogen shift)
  C=C.C=C(C)NC(C)=N   barrier 82 ± 1 kcal/mol; energy change 18 ± 1 kcal/mol  (loss of ethylene)
  C.C=C(C)N(C#N)CC   barrier 104 ± 1 kcal/mol; energy change 11 ± 1 kcal/mol  (loss of methane)

From C=CCOC(=O)CC#CC
  C=C=C.CC#CCC(=O)O   barrier 65 ± 1 kcal/mol; energy change 25 ± 1 kcal/mol
  C=CCOc1ccc(C)o1   barrier 72 ± 1 kcal/mol; energy change -11 ± 1 kcal/mol
  CC#CCC1(O)CC=CO1   barrier 77 ± 1 kcal/mol; energy change -1 ± 1 kcal/mol

From CCO[C@H](C)B1[C@H](C)[C@@H]1CC
  C=C[C@@H](B[C@@H](C)OCC)CC   barrier 19 ± 1 kcal/mol; energy change -11 ± 1 kcal/mol
  C/C=C(/BC(C)OCC)CC   barrier 42 ± 1 kcal/mol; energy change -16 ± 1 kcal/mol
  C=C.CC[C@@H]1B([C@@H](C)O)[C@@H]1C   barrier 71 ± 1 kcal/mol; energy change 19 ± 1 kcal/mol  (loss of ethylene)

From C=CC(N)OC(=O)CS(C)(=O)=O
  C=C=CN.CS(=O)(=O)CC(=O)O   barrier 44 ± 1 kcal/mol; energy change 31 ± 1 kcal/mol
  C=CC(N)O/C(O)=C/S(C)(=O)=O   barrier 58 ± 1 kcal/mol; energy change 14 ± 1 kcal/mol
  C=CC(N)OC(=O)C=S(C)(=O)O   barrier 62 ± 1 kcal/mol; energy change 38 ± 1 kcal/mol  ([1,3] hydrogen shift)
  C=CC(N)OC(=O)CS(=C)(=O)O   barrier 64 ± 1 kcal/mol; energy change 48 ± 1 kcal/mol  ([1,3] hydrogen shift)

From CC1=C[C@H]2NC(=O)[C@]1(Cl)O2
  Cc1ccoc1Cl.N=C=O   barrier 33 ± 1 kcal/mol; energy change -6 ± 1 kcal/mol  (retro-[4+2] cycloaddition)
  CC1=C[C@H]2N=C(O)[C@]1(Cl)O2   barrier 59 ± 1 kcal/mol; energy change 13 ± 1 kcal/mol  ([1,3] hydrogen shift)
  CC1=CC=NC(=O)C1(O)Cl   barrier 65 ± 1 kcal/mol; energy change -11 ± 1 kcal/mol
  CC1=C(Cl)OC(N=C=O)C1   barrier 75 ± 1 kcal/mol; energy change -11 ± 1 kcal/mol

From C=C=C=CN=C=C(C)C
  C=C=C=C/N=C\C(=C)C   barrier 69 ± 1 kcal/mol; energy change -6 ± 1 kcal/mol  ([1,3] hydrogen shift)

From CO[C@H](F)[C@](C)(N)[C@H](C)O
  C=C[C@@](C)(N)[C@@H](F)OC.O   barrier 73 ± 1 kcal/mol; energy change 17 ± 1 kcal/mol  (loss of water)
  C=C([C@@H](F)OC)[C@H](C)O.N   barrier 84 ± 1 kcal/mol; energy change 22 ± 1 kcal/mol  (loss of ammonia)
  CF.C[C@H](O)[C@@](C)(N)C=O   barrier 86 ± 1 kcal/mol; energy change 14 ± 1 kcal/mol  (loss of fluoromethane)
  C.CO[C@H](F)[C@](C)(N)C=O   barrier 93 ± 1 kcal/mol; energy change 13 ± 1 kcal/mol  (loss of methane)

From C=C(O)/C=C\c1ccncc1
  OC1=CC=C2C=CN=CC2C1   barrier 53 ± 2 kcal/mol; energy change 5 ± 1 kcal/mol  (ring closure (ring of 6))
  O=C1CC1Cc1ccncc1   barrier 61 ± 1 kcal/mol; energy change 15 ± 1 kcal/mol
  O[C@]12C=CC3=C[C@H](C1)N=C[C@@H]32   barrier 65 ± 1 kcal/mol; energy change 38 ± 1 kcal/mol
  C=C1C=C[C@H]2C=CN=C[C@@H]2O1   barrier 80 ± 1 kcal/mol; energy change 22 ± 1 kcal/mol

From NOCC(Cl)C(=C=O)CF
  C=C(C(=O)F)C(Cl)CON   barrier 48 ± 1 kcal/mol; energy change -17 ± 1 kcal/mol  ([1,3] shift of a group)
  NO[C@H]1[C@@H](Cl)[C@]1(C=O)CF   barrier 52 ± 1 kcal/mol; energy change 10 ± 1 kcal/mol
  C=C(Cl)C(=C=O)CF.NO   barrier 71 ± 1 kcal/mol; energy change 14 ± 1 kcal/mol
  NOC[C@H](Cl)[C@@H]1C(=O)[C@@H]1F   barrier 83 ± 1 kcal/mol; energy change 29 ± 1 kcal/mol

From C/C=C(/O)PC.C=CC(N)NO
  C/C=C(/OCCC(N)NO)PC   barrier 55 ± 1 kcal/mol; energy change -16 ± 1 kcal/mol  (addition)

From COCC(C)P.FC1=CB1
  COCC(C)PB/C=C/F   barrier 30 ± 1 kcal/mol; energy change -40 ± 1 kcal/mol
  C=C(F)BPC(C)COC   barrier 36 ± 1 kcal/mol; energy change -38 ± 1 kcal/mol
  B=C[C@H](F)P[C@@H](C)COC   barrier 41 ± 1 kcal/mol; energy change -4 ± 1 kcal/mol
  COCC(C)[PH+]1[BH-]=CC1F   barrier 46 ± 1 kcal/mol; energy change -29 ± 1 kcal/mol
  COCC(C)[PH]12BC1(F)C2   barrier 52 ± 1 kcal/mol; energy change -30 ± 1 kcal/mol
  BPC(C)C/C=C(/F)OC   barrier 76 ± 1 kcal/mol; energy change -35 ± 1 kcal/mol

From CC(C)NC(N)(N)S
  CC(C)[NH2+]C(N)(N)[S-]   barrier 28 ± 1 kcal/mol; energy change 11 ± 1 kcal/mol  ([1,3] hydrogen shift)
  CC(C)NC(=N)S.N   barrier 57 ± 1 kcal/mol; energy change 2 ± 1 kcal/mol  (loss of ammonia)